Calculated relative energies of isomers, kcal/mol (electronic energies, gas phase; best shapes found; from a machine-learned potential, ±0.6 kcal/mol)

C[C@H]1C[C@@H](F)OCS1 < C[C@@H]1SCOC[C@@H]1F < C[C@@H]1SCO[C@@H]1CF < CC(/C=C/F)SCO < CC(/C=C\F)SCO < C/C=C(/CF)OCS < CCSCO/C=C/F
0.0, 7.1, 9.0, 18.3, 20.2, 24.9, 33.0

CC(=S)/N=C\CO < CC1N=CCOS1 < C/C=N\C=C/OS < C=C/N=C\COS
0.0, 8.3, 29.6, 33.1